Easiest reactions found, calculated (gas phase, electronic energies; products apart; closed-shell steps only; machine-learned potential)

C=CCC(C#N)S(C)(=O)=O
1. C=C/C=C/C#N.CS(=O)O; ΔE = 19 ± 1 kcal/mol; activation energy 51 ± 1 kcal/mol
2. C=CCC(C#N)=S(C)(=O)O; ΔE = 38 ± 1 kcal/mol; activation energy 63 ± 1 kcal/mol
3. C=CCOS(C)(=O)=CC#N; ΔE = 47 ± 1 kcal/mol; activation energy 70 ± 1 kcal/mol
4. CC1CC(C#N)=S(C)(=O)O1; ΔE = 25 ± 1 kcal/mol; activation energy 72 ± 1 kcal/mol
5. C=C=C.CS(=O)(O)=CC#N; ΔE = 71 ± 1 kcal/mol; activation energy 94 ± 1 kcal/mol

---

N#CC(CO)CCN
1. C=O.N=C=CCCN; ΔE = 49 ± 1 kcal/mol; activation energy 57 ± 1 kcal/mol
2. N=C1NCCC1CO; ΔE = -8 ± 1 kcal/mol; activation energy 64 ± 1 kcal/mol
3. C=C(C#N)CCN.O; ΔE = 13 ± 1 kcal/mol; activation energy 70 ± 1 kcal/mol
4. N=C1OCC1CCN; ΔE = 15 ± 1 kcal/mol; activation energy 84 ± 1 kcal/mol
5. C=N.CC(C#N)CO; ΔE = 24 ± 1 kcal/mol; activation energy 90 ± 2 kcal/mol
6. C=O.N#CCCCN; ΔE = 21 ± 1 kcal/mol; activation energy 98 ± 1 kcal/mol

---

N#CC(F)CCl
1. N#CC(Cl)CF; ΔE = 0 ± 1 kcal/mol; activation energy 67 ± 1 kcal/mol
2. F.N#C/C=C/Cl; ΔE = 7 ± 1 kcal/mol; activation energy 68 ± 1 kcal/mol
3. F.N#C/C=C\Cl; ΔE = 7 ± 1 kcal/mol; activation energy 68 ± 1 kcal/mol
4. C=C(F)C#N.Cl; ΔE = 15 ± 1 kcal/mol; activation energy 70 ± 1 kcal/mol
5. FC1=NC1CCl; ΔE = 37 ± 1 kcal/mol; activation energy 85 ± 1 kcal/mol
6. CC(F)(Cl)C#N; ΔE = -2 ± 1 kcal/mol; activation energy 87 ± 1 kcal/mol
7. FN=C=CCCl; ΔE = 67 ± 1 kcal/mol; activation energy 97 ± 2 kcal/mol
8. F/C=C\Cl.[C-]#[NH+]; ΔE = 41 ± 1 kcal/mol; activation energy 101 ± 1 kcal/mol
9. F/C=C/Cl.[C-]#[NH+]; ΔE = 42 ± 1 kcal/mol; activation energy 102 ± 1 kcal/mol